[R]C=CC with silane (addition): computed barriers against R (electronic energies, gas phase; relative to separate molecules; closed-shell steps only; lowest routes found; machine-learned potential)

R = bromo: C/C=C/Br.[SiH4] → CC([SiH3])CBr

barrier, kJ/mol
C/C=C/CF.[SiH4] → CC([SiH3])CCF: 220 ± 2
C/C=C/[Si](C)(C)C.[SiH4] → CC([SiH3])C[Si](C)(C)C: 222 ± 2
C/C=C/P(C)C.[SiH4] → CC([SiH3])CP(C)C: 223 ± 2
C=CC.[SiH4] → CC(C)[SiH3]: 226 ± 1
C/C=C/C(C)C.[SiH4] → CC(C)CC(C)[SiH3]: 230 ± 2
C/C=C/Br.[SiH4] → CC([SiH3])CBr: 232 ± 2
C/C=C/SC.[SiH4] → CSCC(C)[SiH3]: 256 ± 2